Calculated reactions, lowest barriers found (electronic energies, gas phase; products apart; closed-shell steps only; from a machine-learned potential)

From CC(O)(S)C/C(P)=C(\F)Br
  CC(=S)C/C(P)=C(\F)Br.O   barrier 38.6 ± 0.7 kcal/mol, energy change 11.3 ± 0.7 kcal/mol
  CC(=O)C/C(P)=C(\F)Br.S   barrier 45.5 ± 0.7 kcal/mol, energy change 8.4 ± 0.7 kcal/mol
  C=C(P)C(F)Br.CC(=O)S   barrier 46.7 ± 0.7 kcal/mol, energy change 5.2 ± 0.7 kcal/mol
  C=C(O)C/C(P)=C(\F)Br.S   barrier 54.3 ± 0.7 kcal/mol, energy change 19.8 ± 0.7 kcal/mol
  C/C(O)=C\C(P)=C(/F)Br.S   barrier 56.8 ± 0.7 kcal/mol, energy change 17.9 ± 0.7 kcal/mol
  C=C(S)C/C(P)=C(\F)Br.O   barrier 73.8 ± 0.7 kcal/mol, energy change 15.4 ± 0.7 kcal/mol

---

From C[C@@H]1CN[C@H](O)C1=O
  CC(CN)C(=O)C=O   barrier 42.1 ± 0.6 kcal/mol, energy change 9.1 ± 0.6 kcal/mol
  CC1CN=CC1=O.O   barrier 53.8 ± 0.6 kcal/mol, energy change 8.1 ± 0.6 kcal/mol
  C[C@@H]1CN[C@@H]2O[C@]12O   barrier 54.8 ± 0.6 kcal/mol, energy change 20.3 ± 0.6 kcal/mol
  CC(C=N)C(=O)CO   barrier 73.1 ± 0.6 kcal/mol, energy change 9.8 ± 0.6 kcal/mol
  CCCNC=O.[C-]#[O+]   barrier 79.5 ± 0.6 kcal/mol, energy change -3.9 ± 0.6 kcal/mol
  CC1=C(O)C(O)NC1   barrier 80.1 ± 0.6 kcal/mol, energy change 5.9 ± 0.6 kcal/mol
  C[C@@H]1CN2[C@H](O)[C@]12O   barrier 85.5 ± 0.6 kcal/mol, energy change 41.9 ± 0.6 kcal/mol
  CC1CNC(O)=C1O   barrier 88.3 ± 0.6 kcal/mol, energy change 12.1 ± 0.6 kcal/mol

---

From CCC(=O)/C(F)=C/F
  CCC1=C(F)C(F)O1   barrier 49.1 ± 0.6 kcal/mol, energy change 24.7 ± 0.6 kcal/mol
  O=C1CCC1(F)CF   barrier 72.2 ± 2.1 kcal/mol, energy change 1.8 ± 0.6 kcal/mol
  C/C=C(O)/C(F)=C/F   barrier 73.4 ± 0.6 kcal/mol, energy change 9.2 ± 0.6 kcal/mol
  C[C@@H]1C(=O)[C@H](F)[C@H]1F   barrier 83.2 ± 0.6 kcal/mol, energy change 2.0 ± 0.6 kcal/mol

---

From C=C(ON)C(C)O
  C[C@@H]1O[C@@]1(C)ON   barrier 59.8 ± 0.5 kcal/mol, energy change 4.9 ± 0.5 kcal/mol
  C=CC(=C)ON.O   barrier 70.2 ± 0.5 kcal/mol, energy change 11.7 ± 0.5 kcal/mol

---

From CC1(CO)N=CC1=O
  C/C(CO)=N/C=C=O   barrier 37.4 ± 0.6 kcal/mol, energy change 3.0 ± 0.6 kcal/mol
  C=O.CC1=NCC1=O   barrier 55.2 ± 0.6 kcal/mol, energy change 18.4 ± 0.6 kcal/mol
  CC(=C\O)/N=C\C=O   barrier 68.5 ± 0.6 kcal/mol, energy change 1.2 ± 0.6 kcal/mol
  C[C@@]1(CO)N2[C][C@]21O   barrier 97.6 ± 0.6 kcal/mol, energy change 61.4 ± 0.6 kcal/mol
  C[C@@]1(CO)N2[C][C@@]21O   barrier 98.1 ± 0.6 kcal/mol, energy change 61.1 ± 0.6 kcal/mol

---

From O=C1[C@@H]2OC[C@H]1O2
  O=C=CCOC=O   barrier 35.7 ± 2.0 kcal/mol, energy change -32.6 ± 0.4 kcal/mol
  O=C=COCC=O   barrier 36.5 ± 2.0 kcal/mol, energy change 1.8 ± 0.3 kcal/mol

---

From C=C=N[C@@]1(F)N[C@H]1CC=O
  CC#N.O=CCC1N=C1F   barrier 41.0 ± 0.7 kcal/mol, energy change 5.0 ± 0.7 kcal/mol
  C#C/N=C(/F)C(N)CC=O   barrier 49.1 ± 0.7 kcal/mol, energy change -4.2 ± 0.7 kcal/mol
  C=C=NC1=NC1CC=O.F   barrier 56.2 ± 0.7 kcal/mol, energy change 22.3 ± 0.7 kcal/mol
  C=C=N[C@@]1(F)N[C@H]1/C=C/O   barrier 67.8 ± 0.7 kcal/mol, energy change 6.3 ± 0.7 kcal/mol
  C=C=N.O=CCC1N=C1F   barrier 69.2 ± 0.7 kcal/mol, energy change 32.9 ± 0.7 kcal/mol
  C#C/N=C1\NC1CC=O.F   barrier 74.8 ± 0.7 kcal/mol, energy change 31.7 ± 0.7 kcal/mol

---

From C=CN(CC)C(=C)N
  C=C[NH+](CC)C(=C)[NH-]   barrier 53.7 ± 0.6 kcal/mol, energy change 43.2 ± 0.6 kcal/mol
  C=CN(CC)C(C)=N   barrier 53.9 ± 0.6 kcal/mol, energy change -8.7 ± 0.6 kcal/mol
  C=C.C=C(N)/N=C/C   barrier 57.8 ± 0.6 kcal/mol, energy change 18.0 ± 0.6 kcal/mol
  C=C([NH-])/[N+](=C/C)CC   barrier 67.2 ± 0.6 kcal/mol, energy change 32.6 ± 0.6 kcal/mol
  [CH-]=C([NH3+])N(C=C)CC   barrier 78.2 ± 0.6 kcal/mol, energy change 74.0 ± 0.6 kcal/mol